Computed reactions, easiest found (gas phase, electronic energies; products apart; closed-shell steps only; ±0.5 kcal/mol)

reaction, barrier, reaction energy (kcal/mol)
COCC(OC(C)=O)C(=O)OC -> CC(=O)O.CO/C=C/C(=O)OC | 57 | +6
COCC(OC(C)=O)C(=O)OC -> C=C1O[C@@H](COC)[C@](O)(OC)O1 | 63 | +30
COCC(OC(C)=O)C(=O)OC -> C=C=O.COCC(O)C(=O)OC | 75 | +37
COCC(OC(C)=O)C(=O)OC -> CO[C@@H]1OCOC[C@@H]1OC(C)=O | 103 | +9